Loss of water, calculated barrier and reaction energy (gas phase, no zero-point energy; products apart; closed-shell steps only; machine-learned potential)

barrier, reaction energy in kJ/mol
C=C(C)O[C@@](C)(N)[C@@H](O)S → C=C(C)OC(C)(N)C=S.O: 151 ± 3, 53 ± 3
CC1=C2C(C=C(O)N2O)C1 → C=C1CC2C=C(O)N=C12.O: 162 ± 9, -125 ± 3
O/N=C(/Cl)C1(O)CNCCO1 → O.O=N/C(Cl)=C1\CNCCO1: 167 ± 3, 100 ± 3
OC1(S)CC1(Br)Br → O.S=C1CC1(Br)Br: 178 ± 2, 80 ± 2
NC1(O)CC=NC1=C=CP → N=C1CC=NC1=C=CP.O: 214 ± 3, 37 ± 3
CC(N)(O)C(C)(C)C=N → CC(=N)C(C)(C)C=N.O: 227 ± 3, 60 ± 3
C=CCC(N)(O)CF → C=CCC(=N)CF.O: 238 ± 2, 63 ± 2
CN(O)CCCO → C/N=C/CCO.O: 251 ± 2, -116 ± 2
C=C(C)C(CC)N(O)CC → C=C(C)/C(CC)=N/CC.O: 256 ± 3, -117 ± 3
C=C(Cl)NC(C)O → C=CNC(=C)Cl.O: 271 ± 2, 73 ± 2
CC(O)(CO)C(O)O → CC(O)C(=O)CO.O: 275 ± 1, 40 ± 1
C=CCCNC(O)Cl → C=CCC/N=C/Cl.O: 276 ± 2, 63 ± 2
C/C=C/[C@@](C)(O)C[C@H](F)PBr → C/C=C/C(C)=C/C(F)PBr.O: 279 ± 3, 39 ± 3
CC(C)C(CO)P(C)C → C=C(C(C)C)P(C)C.O: 281 ± 3, 36 ± 3
CC[SiH2][C@@H](O)[C@H](C)O → C/C=C(\O)[SiH2]CC.O: 284 ± 2, 29 ± 2
C[C@@]1(O)CC(O)=N[C@H](O)C1 → C=C1CC(O)=NC(O)C1.O: 294 ± 3, 75 ± 3
COC(C)(O)C(C)(N)N → CO[C@@]1(C)N[C@]1(C)N.O: 296 ± 3, 138 ± 3
CC(C)(C=N)CCCO → C=CCC(C)(C)C=N.O: 300 ± 3, 50 ± 3
C=CC(C)OCCCO → C=CCOC(C)C=C.O: 304 ± 2, 64 ± 2
C[C@@]1(O)CC(O)=N[C@H](O)C1 → CC1(O)C=CN=C(O)C1.O: 304 ± 3, 72 ± 3
CC[SiH2][C@@H](O)[C@H](C)O → C=CC(O)[SiH2]CC.O: 310 ± 2, 62 ± 2
C[C@@H](O)[C@@H](Cl)[C@@H](C)CCl → C=C[C@@H](Cl)[C@@H](C)CCl.O: 311 ± 3, 63 ± 3
C=CO[SiH2]C(=C)O → C#C[SiH2]OC=C.O: 324 ± 2, 84 ± 2
C=C(O)C(=O)C(O)CN → C=C(O)C(=O)/C=C/N.O: 330 ± 3, 10 ± 3
CSCCC(O)=C(C)C → CSCC=C=C(C)C.O: 347 ± 3, 106 ± 3